Lowest calculated barriers found (electronic energies, gas phase; reactants and products apart; ±2 kJ/mol)

Reactant: C=NC.O=[N+]([O-])O
Product: C=[NH+][CH2-].O=[N+]([O-])O
Barrier: 88 kJ/mol
Reaction energy: 132 kJ/mol

Reactant: C=NC.O=[N+]([O-])O
Product: CN1CON(O)O1
Barrier: 164 kJ/mol
Reaction energy: 92 kJ/mol